Calculated barriers (electronic energies, gas phase; relative to separate molecules)

{
 "reactant": "CC(O)C(Br)Br.ClC1(Br)BC1",
 "reactions_kcal_mol": [
  {
   "product": "C[C@@](Cl)(Br)BC[C@H](O)C(Br)Br",
   "barrier": 10,
   "error": 1
  }
 ]
}


{
 "reactant": "Fc1ccc(C2=CC(F)C2)cc1",
 "reactions_kcal_mol": [
  {
   "product": "C=C(/C=C/F)c1ccc(F)cc1",
   "barrier": 31,
   "error": 1,
   "type": "ring opening"
  }
 ]
}


{
 "reactant": "OC1=CC(Cl)C1",
 "reactions_kcal_mol": [
  {
   "product": "C=C(O)/C=C/Cl",
   "barrier": 33,
   "error": 1,
   "type": "ring opening"
  },
  {
   "product": "Cl.O=C1C=CC1",
   "barrier": 43,
   "error": 1,
   "type": "loss of hydrogen chloride"
  },
  {
   "product": "OC1(Cl)C=CC1",
   "barrier": 43,
   "error": 1,
   "type": "[1,3] shift of a group"
  },
  {
   "product": "Cl.OC1=CC=C1",
   "barrier": 56,
   "error": 1,
   "type": "loss of hydrogen chloride"
  },
  {
   "product": "O=C1CC(Cl)C1",
   "barrier": 68,
   "error": 1
  },
  {
   "product": "CC(Cl)C=C=O",
   "barrier": 76,
   "error": 1
  }
 ]
}


{
 "reactant": "CC/C=C(\\CO)OCN",
 "reactions_kcal_mol": [
  {
   "product": "C=N.CCCC(=O)CO",
   "barrier": 37,
   "error": 1
  },
  {
   "product": "C=N.CC/C=C(/O)CO",
   "barrier": 49,
   "error": 1
  },
  {
   "product": "CCC(CN)C(=O)CO",
   "barrier": 54,
   "error": 1,
   "type": "[1,3] shift of a group"
  },
  {
   "product": "C=O.CC/C=C/OCN",
   "barrier": 89,
   "error": 1,
   "type": "loss of formaldehyde"
  }
 ]
}


{
 "reactant": "Fc1ccc(C2=CCC2)cc1",
 "reactions_kcal_mol": [
  {
   "product": "C=CC(=C)c1ccc(F)cc1",
   "barrier": 35,
   "error": 1,
   "type": "ring opening"
  },
  {
   "product": "FC1=CC/C(=C2/C=CC2)C=C1",
   "barrier": 93,
   "error": 1,
   "type": "[1,5] hydrogen shift"
  }
 ]
}


{
 "reactant": "NC(=O)C1C=C(c2ccco2)C1",
 "reactions_kcal_mol": [
  {
   "product": "N=C(O)C1C=C(c2ccco2)C1",
   "barrier": 48,
   "error": 1,
   "type": "[1,3] hydrogen shift"
  },
  {
   "product": "O=C1N[C@]2(c3ccco3)C[C@H]1C2",
   "barrier": 68,
   "error": 2
  },
  {
   "product": "C1=C(c2ccco2)CC1.N=C=O",
   "barrier": 85,
   "error": 1,
   "type": "loss of isocyanic acid"
  }
 ]
}